Ring opening, calculated (gas phase, electronic energies; closed-shell steps only)

(barrier, reaction energy; kcal/mol)
- C=C(C)C1(O)C=N1 → [CH]/N=C(/O)C(=C)C: 42 ± 1, 11 ± 1
- C=C(C)C1[SiH2]C2=CCN21 → C=CC1=NC(C(=C)C)[SiH2]1: 17 ± 1, -32 ± 1
- CC[C@@]1(C)[C@H]2C(C)=C[C@H]21 → CCC1(C)C=CC(C)=C1: 28 ± 2, -43 ± 1
- CC1C=NC=CO1 → C/C=C\N=C/C=O: 32 ± 1, 8 ± 1
- CC1(CCl)PSC1=O → CC(C#[O+])(CCl)P[S-]: 40 ± 1, 40 ± 1
- C[C@]1(O)S[C@@H]1CN → CC(=[OH+])C([S-])CN: 49 ± 2, 45 ± 1
- C=C1CC=C1CN(C)N → C=C=C(C=C)CN(C)N: 41 ± 1, 3 ± 1
- COC1=NN[C@H](C#N)[C@H]1F → COC(=C/F)/N=[NH+]/[CH-]C#N: 70 ± 2, 36 ± 1
- C1=C=C2CC(C=1)O2 → C=C1C#CC=CO1: 1 ± 2, -78 ± 2
- C[C@]1(N)C=NO[C@H]1N → C/C(N)=C\[N-]OC=[NH2+]: 67 ± 1, 49 ± 1
- CC1=CNC2OC=C12 → Cc1c[nH]cc1C=O: 3 ± 1, -67 ± 1
- C=C=C1NC1(C)F → C=C=[C-]/[NH+]=C(\C)F: 38 ± 1, 22 ± 1
- C=CC1=C(CP)CC1 → C=CC(=C)C(=C)CP: 37 ± 1, -3 ± 1
- CSC1=C(F)NC1S → CS/C(=C\S)C(=N)F: 18 ± 1, -28 ± 1
- O=C1CC=C2OC=C12 → O=CC1=C=CCC1=O: 34 ± 1, 9 ± 1
- FC1=CCC(S)O1 → [O-]/C(F)=C\CC=[SH+]: 41 ± 2, 38 ± 2